[R]C1=CC(=O)OC1=O with dimethylborane (addition): computed barriers for 6 substituents R (electronic energies, gas phase; relative to separate molecules; lowest routes found; from a machine-learned potential, ±4 kJ/mol)

R = chloromethyl: CBC.O=C1C=C(CCl)C(=O)O1 → CB(C)OC1OC(=O)C=C1CCl

| R | barrier (kJ/mol) | reaction energy (kJ/mol) |
|---|---|---|
| propynyl | 30 | -192 |
| amino | 30 | -182 |
| chloromethyl | 31 | -191 |
| ethynyl | 32 | -195 |
| trifluoromethoxy | 32 | -200 |
| carboxy | 42 | -198 |